Computed reactions, easiest found (gas phase, no zero-point energy; relative to separate molecules; products apart, ions in contact; closed-shell steps only)

reaction, barrier, reaction energy (kJ/mol)
O=C=C=C1CNC1=S >> C=C1C(=N)SC1=C=O  201 ± 9  -46 ± 2
O=C=C=C1CNC1=S >> O=C=C=C1CN=C1S  210 ± 2  +51 ± 2
O=C=C=C1CNC1=S >> O=C=C1[C@H]2C(=S)N[C@@H]12  263 ± 3  +57 ± 2
O=C=C=C1CNC1=S >> O=C=CC12CN1C2=S  342 ± 3  +62 ± 2
O=C=C=C1CNC1=S >> [O-]C1=C=[S+]C2=C1CN2  385 ± 2  +210 ± 2
O=C=C=C1CNC1=S >> OC#CC1=CNC1=S  388 ± 2  +126 ± 3
O=Nc1cscc1O >> O=[NH+]c1cscc1[O-]  121 ± 3  +67 ± 9
O=Nc1cscc1O >> OC1=CSC2ON=C12  215 ± 2  +162 ± 2
O=Nc1cscc1O >> O=NC1C=[S+]C=C1[O-]  379 ± 2  +172 ± 3
C=CCOCCl.CC(F)=S >> CC(F)(S)C/C=C/OCCl  114 ± 3  -82 ± 3
C=CCOCCl.CC(F)=S >> C=C(F)SCCCOCCl  122 ± 3  -57 ± 3
C=CCOCCl.CC(F)=S >> C=C(F)SC(C)COCCl  123 ± 3  -60 ± 3
C=CCOCCl.CC(F)=S >> CC(=S)CC(F)COCCl  201 ± 3  -90 ± 3
C=CCOCCl.CC(F)=S >> CC(=S)C(CF)COCCl  209 ± 3  -81 ± 3
O=c1nc(Cl)[pH]o1 >> O=C=NC(Cl)P=O  152 ± 2  +15 ± 2
O=c1nc(Cl)[pH]o1 >> N#CPCl.O=C=O  215 ± 2  -71 ± 2
O=c1nc(Cl)[pH]o1 >> O=C=N/C(Cl)=P\O  246 ± 2  +23 ± 2
O=c1nc(Cl)[pH]o1 >> Oc1nc(Cl)po1  339 ± 2  -19 ± 2
CC(CCO)NCC=O >> CC(CCO)N/C=C/O  293 ± 3  +38 ± 3
CC(CCO)NCC=O >> CNC(C)CCOC=O  301 ± 3  -47 ± 3
CC(CCO)NCC=O >> C=CC(C)NCC=O.O  304 ± 3  +47 ± 3
CC(CCO)NCC=O >> C=NC(C)CCO.[C-]#[O+].[H][H]  312 ± 3  +128 ± 3
CC(CCO)NCC=O >> C=CCCO.NCC=O  322 ± 3  +80 ± 3
CC(CCO)NCC=O >> C=NC(C)CCO.C=O  370 ± 9  +106 ± 3
CC(CCO)NCC=O >> C=O.CC(C)NCC=O  396 ± 3  +76 ± 3
CC(CCO)NCC=O >> C/C=N/CC=O.CCO  435 ± 3  +69 ± 3
CC/C(CC(C)Br)=N\C >> C=CC/C(CC)=[NH+]/C.[Br-]  217 ± 3  +36 ± 3
CC/C(CC(C)Br)=N\C >> CC/C(=C\C(C)Br)NC  257 ± 3  +4 ± 3
CC/C(CC(C)Br)=N\C >> C=C(CC)NC.C=CBr  257 ± 3  +132 ± 3
CC/C(CC(C)Br)=N\C >> C.C=NC(=C)CC(C)Br  350 ± 3  +85 ± 3
BCCC1=CC1.CCC(O)=C=N >> BCCC1(C(=N)C(=O)CC)CC1  45 ± 4  -322 ± 4
CO[C@](N)(S)[C@@]1(N)CN1 >> CO[C@]([NH3+])([S-])[C@@]1(N)CN1  126 ± 3  +49 ± 3
CO[C@](N)(S)[C@@]1(N)CN1 >> CO.NC(=S)C1(N)CN1  128 ± 3  -1 ± 3
CO[C@](N)(S)[C@@]1(N)CN1 >> COC(=N)C1(N)CN1.S  172 ± 3  +32 ± 3
CO[C@](N)(S)[C@@]1(N)CN1 >> CO.N=C(S)C1(N)CN1  224 ± 3  +51 ± 3
CO[C@](N)(S)[C@@]1(N)CN1 >> COC(N)(S)C1=NC1.N  236 ± 3  +127 ± 3
CO[C@](N)(S)[C@@]1(N)CN1 >> COC(N)(S)/C(N)=C\N  296 ± 3  -34 ± 3